Reactions found by calculation (gas phase, electronic energies; ±0.8 kcal/mol)

CC[C@@H:1](F)[C@H:2]1[C@](C)(Cl)[N:3]1C=[O:4]>>CC/[C:1](F)=[CH:2]\C(C)(Cl)/[N:3]=C\[OH:4]
broken C1-H5, C2-N3; formed O4-H5
barrier 42 kcal/mol, ΔE = -6 kcal/mol

CC[C@@H](F)[C@@H:1]1[N:2](C=O)[C@@:3]1(C)Cl>>CC[C@@H](F)/[C:1](=[N:2]\C=O)[C@@H:3](C)Cl
broken C1-H4, N2-C3; formed C3-H4
barrier 66 kcal/mol, ΔE = -11 kcal/mol